Calculated relative energies of isomers, kcal/mol (gas phase, no zero-point energy; best shapes found; machine-learned potential, ±0.5 kcal/mol)

isomer,energy
N=C(CO)SN,0.0
NSC(N)C=O,3.2
NS/C(N)=C\O,7.2

isomer,energy
C/N=C/N=C\C#N,0.0
CN1C=NC1C#N,10.5
CN=C=NC=C=N,20.4
C=N/C=N\C=C=N,21.4
CN1C=NC=C=N1,49.9

isomer,energy
COC(N)(CN)NC=O,0.0
CO[C@@]1(N)NCO[C@@H]1N,11.2
COC(N)(C=N)NCO,24.4
COC1(N)CNOCN1,48.6
COC(=N)CNOCN,50.0
COC1(N)C[NH+]([O-])CN1,63.5

isomer,energy
C/C=C/N=N/C=N,0.0
C/C=C\N=N\C=N,0.7
CC1C=NN1C=N,4.7
[C-]#[N+]N(C=N)CC,12.1
CC1=[N+](C=N)[N-]C1,34.6
CC1=C[N-]N1C=[NH2+],35.1

isomer,energy
ONC(S)C(O)O,0.0
O[NH2+]C([S-])C(O)O,9.4
[O-][NH2+]C(S)C(O)O,13.1

isomer,energy
CCC(C)CCCC=O,0.0
CC[C@@H](C)[C@H](C=O)CC,0.2
CC[C@@H](C)[C@H]1CC[C@@H]1O,10.7